Calculated reactions, lowest barriers found (electronic energies, gas phase; reactants and products apart; closed-shell steps only)

C=C=CN.C=CC(N)C=O
  C=C[C@H](N)[C@H](O)C(=C)C=N   activation energy 21.6 ± 0.7 kcal/mol   reaction energy -36.9 ± 0.7 kcal/mol
  C=CC(N)C/C=C(\N)C=O   activation energy 22.7 ± 0.7 kcal/mol   reaction energy -49.2 ± 0.7 kcal/mol
  C=C(C=N)CCC(N)C=O   activation energy 29.0 ± 0.7 kcal/mol   reaction energy -45.3 ± 0.7 kcal/mol
  C=C[C@H](N)[C@H](O)CC#CN   activation energy 29.5 ± 0.7 kcal/mol   reaction energy -17.2 ± 0.7 kcal/mol
  C=C(C=N)[C@H](C)[C@H](N)C=O   activation energy 30.2 ± 0.7 kcal/mol   reaction energy -41.1 ± 0.7 kcal/mol
  C=C(C=N)[C@H](C)[C@@H](N)C=O   activation energy 32.2 ± 0.7 kcal/mol   reaction energy -47.4 ± 0.7 kcal/mol

NC(N)CC=S.NC1C=CSS1
  NC(N)CCSNC1C=CSS1   activation energy 44.2 ± 0.9 kcal/mol   reaction energy -11.1 ± 0.8 kcal/mol

NC/N=C(\OCC=O)SCN
  C=N.NCNC(=S)OCC=O   activation energy 21.0 ± 0.8 kcal/mol   reaction energy +8.7 ± 0.8 kcal/mol
  N/C=N/C1(SCN)OCCO1   activation energy 46.1 ± 0.8 kcal/mol   reaction energy -7.0 ± 0.8 kcal/mol
  C=N.N=C(OCC=O)SCN   activation energy 67.8 ± 0.8 kcal/mol   reaction energy +18.7 ± 0.8 kcal/mol
  NC/N=C(\O/C=C/O)SCN   activation energy 73.0 ± 0.8 kcal/mol   reaction energy +11.5 ± 0.8 kcal/mol
  C=C=O.NC/N=C(\O)SCN   activation energy 86.2 ± 0.9 kcal/mol   reaction energy +4.2 ± 0.8 kcal/mol

C=C(SNC)/C(C)=C/OC
  CNSC1=C(C)C(OC)C1   activation energy 34.3 ± 0.7 kcal/mol   reaction energy +6.4 ± 0.7 kcal/mol
  C=N.CO/C=C(\C)C(C)=S   activation energy 39.4 ± 0.7 kcal/mol   reaction energy +4.1 ± 0.7 kcal/mol
  C=C1SNCC1(C)COC   activation energy 72.4 ± 2.1 kcal/mol   reaction energy -15.4 ± 0.7 kcal/mol

CO[C@H]1ON(C)[C@@H]2CN12
  CO/C=N/C/C=[N+](/C)[O-]   activation energy 18.0 ± 0.6 kcal/mol   reaction energy -11.7 ± 0.6 kcal/mol
  C=N[C@@H]1CN1[C@H](O)OC   activation energy 62.7 ± 0.6 kcal/mol   reaction energy -25.1 ± 0.7 kcal/mol

C#CC=N.C=C(CO)CP
  C#CC(N)C/C(=C/O)CP   activation energy 29.8 ± 0.7 kcal/mol   reaction energy -23.7 ± 0.7 kcal/mol
  OCC1(CP)CC=C=CN1   activation energy 32.0 ± 0.7 kcal/mol   reaction energy -14.2 ± 0.7 kcal/mol
  OCC1(CP)C=C=CNC1   activation energy 34.7 ± 0.7 kcal/mol   reaction energy -11.7 ± 0.7 kcal/mol

C/C=C(\C)COC1CC1
  C=C(C)CC.O=C1CC1   activation energy 55.1 ± 0.4 kcal/mol   reaction energy +16.6 ± 0.4 kcal/mol
  C/C=C/OC/C(C)=C/C   activation energy 71.4 ± 0.4 kcal/mol   reaction energy -10.9 ± 0.4 kcal/mol

O=CO.ONCC1CC1
  OC(O)ONCC1CC1   activation energy 38.2 ± 0.6 kcal/mol   reaction energy -3.4 ± 0.6 kcal/mol
  O.O=CC1(CNO)CC1   activation energy 71.2 ± 0.6 kcal/mol   reaction energy +3.8 ± 0.7 kcal/mol
  ONC(C(O)O)C1CC1   activation energy 83.1 ± 0.6 kcal/mol   reaction energy -2.4 ± 0.6 kcal/mol

C/C(=C\C1C=CC1)CO
  C=C/C=C/C=C(\C)CO   activation energy 29.1 ± 0.4 kcal/mol   reaction energy -16.8 ± 0.4 kcal/mol
  C=C/C=C\C=C(/C)CO   activation energy 34.6 ± 0.4 kcal/mol   reaction energy -15.4 ± 0.4 kcal/mol
  C[C@H](CO)[C@H]1[C@H]2C=C[C@H]21   activation energy 67.1 ± 0.4 kcal/mol   reaction energy +18.8 ± 0.4 kcal/mol
  C=C(C)/C=C1/C=CC1.O   activation energy 85.2 ± 0.4 kcal/mol   reaction energy +5.2 ± 0.4 kcal/mol

C=C(F)C(N)(F)CCC
  C=C(F)C(=N)CCC.F   activation energy 41.3 ± 0.6 kcal/mol   reaction energy +11.0 ± 0.6 kcal/mol
  C=C(F)/C(N)=C/CC.F   activation energy 43.3 ± 0.7 kcal/mol   reaction energy +13.3 ± 0.6 kcal/mol
  C#CC(N)(F)CCC.F   activation energy 81.0 ± 0.6 kcal/mol   reaction energy +28.0 ± 0.6 kcal/mol
  C=C(F)C([NH3+])(F)[CH-]CC   activation energy 83.3 ± 0.6 kcal/mol   reaction energy +82.3 ± 0.6 kcal/mol
  C[C@]1(F)CCC[C@@]1(N)F   activation energy 95.6 ± 0.6 kcal/mol   reaction energy -18.3 ± 0.6 kcal/mol

C=C1C(C)N1C
  C/N=C1\CC1C   activation energy 38.2 ± 2.0 kcal/mol   reaction energy -4.6 ± 0.4 kcal/mol
  C=CC(C)N=C   activation energy 63.7 ± 0.4 kcal/mol   reaction energy -19.4 ± 0.4 kcal/mol
  C#CC(C)NC   activation energy 85.4 ± 0.4 kcal/mol   reaction energy -1.8 ± 0.4 kcal/mol

NC1CCOB1P
  P[BH-]1[NH+]=CCCO1   activation energy 58.4 ± 0.5 kcal/mol   reaction energy +7.6 ± 0.5 kcal/mol
  N=CCCOBP   activation energy 60.5 ± 0.5 kcal/mol   reaction energy +18.0 ± 0.5 kcal/mol
  NC1CC=[O+][BH-]1P   activation energy 64.1 ± 0.5 kcal/mol   reaction energy +33.9 ± 0.5 kcal/mol
  N/C=C/COBP   activation energy 66.0 ± 0.5 kcal/mol   reaction energy +19.7 ± 0.5 kcal/mol
  N.PB1C=CCO1   activation energy 67.4 ± 0.5 kcal/mol   reaction energy +7.1 ± 0.5 kcal/mol
  C=CC(N)B(O)P   activation energy 78.5 ± 0.5 kcal/mol   reaction energy +6.8 ± 0.5 kcal/mol
  CCOB(P)C=N   activation energy 98.7 ± 0.5 kcal/mol   reaction energy +12.3 ± 0.5 kcal/mol